[1,3] hydrogen shift: 15 computed examples (gas phase, no zero-point energy; closed-shell steps only; machine-learned potential, ±0.5 kcal/mol)

(reaction energy; kcal/mol)
C[C@@](S)(CO)[C@](N)(O)S>>C[C@@](S)(CO)[C@]([NH3+])(O)[S-]  7
C/C(NN)=C(/N)O>>C/C(NN)=C(/[NH3+])[O-]  17
O=C(O)COC(=O)CN[N+](=O)[O-]>>O=C(O)COC(=O)C/N=[N+](\[O-])O  10
CC(=O)Nc1ccc(N(C)C)o1>>C/C(O)=N\c1ccc(N(C)C)o1  9
NC(=O)c1ccc(S)o1>>N=C(O)c1ccc(S)o1  12
O/C=C1/CCOC1>>O=CC1CCOC1  -8
Oc1ccc(C2CC2)o1>>O=C1CC=C(C2CC2)O1  -12
COC(=O)C[SiH3]>>CO/C(O)=C/[SiH3]  21
C[Si](C)(C)CC(=O)OCB(O)O>>C[Si](C)(C)/C=C(\O)OCB(O)O  27
COC(=O)CSC>>CO/C(O)=C\SC  27
C=CCC(=O)OCC=O>>C=CCC(=O)O/C=C/O  10
CC(=O)OCOC(=O)CON=O>>CC(=O)OCO/C(O)=C\ON=O  24
CCC=C=C=S>>CCC#CC=S  1
CC(C)(C)CC(=O)OCCl>>CC(C)(C)/C=C(\O)OCCl  28
COC(=O)Cc1ccccc1>>COC(=O)/C=C1\C=CC=CC1  28